Calculated reaction energies (gas phase, electronic energies; reactants and products apart; closed-shell steps only; machine-learned potential, ±0.6 kcal/mol)

Start: CC/C(C)=C/C[SiH3]
- C=CC(C)([SiH3])CC: energy change 4.9 kcal/mol
- CC[C@H](C)[C@H]1C[SiH2]1: energy change 11.8 kcal/mol

* * *

Start: C[C@]1(N)N[C@H]1[C@@H](P)Cl
- CC(=N)N/C=C\P.Cl: energy change -8.5 kcal/mol
- CC1=N[C@H]1[C@@H](P)Cl.N: energy change 20.9 kcal/mol
- CC(=N)[C@@H](N)[C@@H](P)Cl: energy change -14.5 kcal/mol

* * *

Start: BO/C(O)=C(/C)N
- CC(=[NH2+])C12O[BH-]1O2.[H][H]: energy change 0.9 kcal/mol
- B=O.CC(N)=C=O.[H][H]: energy change 30.4 kcal/mol
- BO.CC(N)=C=O: energy change 16.1 kcal/mol
- BOC(=O)C(=C)N.[H][H]: energy change 12.6 kcal/mol
- BOC(=O)C(C)N: energy change -17.8 kcal/mol
- BOC(O)=C=C.N: energy change 36.9 kcal/mol
- BOC(O)=C=N.C: energy change 39.7 kcal/mol

* * *

Start: C=C(CC)C(F)(S)C=O
- C=C(CC)[C@]1(F)S[C@H]1O: energy change 1.9 kcal/mol
- C=C(CC)C(=S)C=O.F: energy change 5.0 kcal/mol
- C/C=C1\C[C@H](O)[C@]1(F)S: energy change 4.3 kcal/mol
- C=C(CC)C(S)=C=O.F: energy change 4.8 kcal/mol
- C/C=C1/C[C@H](O)[C@]1(F)S: energy change 4.5 kcal/mol
- C=C=CC.O/C=C(/F)S: energy change 42.7 kcal/mol
- C/C=C1\COCC1(F)S: energy change -1.3 kcal/mol
- C=C1CC[C@H](O)[C@]1(F)S: energy change -12.5 kcal/mol

* * *

Start: C/C(CCN)=C(/O)F
- CC(=C=O)CCN.F: energy change 9.8 kcal/mol
- C=C(C)C(O)F.C=N: energy change 21.0 kcal/mol
- CC(CCN)C(=O)F: energy change -23.4 kcal/mol
- C=C(C)C(=O)F.CN: energy change 0.4 kcal/mol
- C=C/C(C)=C(\O)F.N: energy change 10.9 kcal/mol

* * *

Start: C=C=C=NSN.CC/N=C(/O)Cl
- CCN(C(=O)Cl)C(C)=C=NSN: energy change -44.1 kcal/mol
- C=C(/C=N\SN)N(CC)C(=O)Cl: energy change -52.9 kcal/mol

* * *

Start: C[C@H]1CCOC[C@]1(C)F
- CC1=C(C)COCC1.F: energy change 15.5 kcal/mol
- CC1(C)COCCC1F: energy change 1.4 kcal/mol
- C=C[C@H](C)[C@@](C)(F)CO: energy change 13.8 kcal/mol
- CC[C@H](C)[C@@](C)(F)C=O: energy change 4.3 kcal/mol

* * *

Start: CCC(=C=O)SO
- CCC(=S)C(=O)O: energy change -29.9 kcal/mol
- CCC1C(=O)S1=O: energy change 22.6 kcal/mol
- O=CC1(SO)CC1: energy change 7.3 kcal/mol
- C/C=C(/C=O)SO: energy change -1.4 kcal/mol
- C=C.OC#CSO: energy change 62.0 kcal/mol